Computed reactions, easiest found (gas phase, no zero-point energy; relative to separate molecules; machine-learned potential, ±0.8 kcal/mol)

Start: C/N=C/C(N)N.CC(O)C=C=N

| product | reaction energy (kcal/mol) | barrier (kcal/mol) | kind |
|---|---|---|---|
| C=N[C@H](C(=N)C[C@H](C)O)C(N)N | -33.8 | 40.9 | addition |